Computed reactions, easiest found (electronic energies, gas phase; products apart; closed-shell steps only)

Start: C=NC1(C(F)CC)C[SiH2]C1
- C=N[SiH2]CC(=C)C(F)CC: ΔE = -13.7 ± 0.7 kcal/mol   activation energy 43.7 ± 0.7 kcal/mol
- C=NC1(/C=C/C)C[SiH2]C1.F: ΔE = 14.6 ± 0.7 kcal/mol   activation energy 60.4 ± 0.7 kcal/mol  (loss of hydrogen fluoride)
- C=[SiH]C/C(=N\C)C(F)CC: ΔE = 14.9 ± 0.7 kcal/mol   activation energy 76.2 ± 0.7 kcal/mol
- FC1CCCNC12C[SiH2]C2: ΔE = -17.1 ± 0.7 kcal/mol   activation energy 95.8 ± 0.7 kcal/mol

Start: CB1C=NC=C(N)CC1
- CB1CC=C(N)C=NC1: ΔE = -3.0 ± 0.6 kcal/mol   activation energy 30.7 ± 0.7 kcal/mol  ([1,5] hydrogen shift)
- CB1CC[C@@]2(N)C=N[C@H]12: ΔE = 39.5 ± 0.6 kcal/mol   activation energy 47.8 ± 0.6 kcal/mol  (ring closure (ring of 4))
- C[BH-]1C=[N+]=CC2(N)CC12: ΔE = 36.9 ± 0.6 kcal/mol   activation energy 49.2 ± 0.6 kcal/mol
- C=[B-]1C=[N+]=CC(N)CC1: ΔE = 31.4 ± 0.7 kcal/mol   activation energy 59.2 ± 0.6 kcal/mol  ([1,5] hydrogen shift)
- CB1C=NCC(=N)CC1: ΔE = 1.6 ± 0.6 kcal/mol   activation energy 63.1 ± 0.6 kcal/mol  ([1,3] hydrogen shift)
- CC1(N)C=NC=BCC1: ΔE = 35.1 ± 0.6 kcal/mol   activation energy 69.0 ± 0.6 kcal/mol  ([1,5] shift of a group)

Start: CBN1OCCC(S)C1=O
- B=NC.O=C1OCCC1S: ΔE = -9.4 ± 0.7 kcal/mol   activation energy 58.8 ± 0.7 kcal/mol
- CB/N=C(/O)C(S)CC=O: ΔE = -22.8 ± 0.7 kcal/mol   activation energy 66.6 ± 0.7 kcal/mol
- CBN1OCCC(S)=C1O: ΔE = 9.8 ± 0.7 kcal/mol   activation energy 70.1 ± 0.7 kcal/mol  ([1,3] hydrogen shift)
- C=CC(S)C(=O)N(O)BC: ΔE = 7.8 ± 0.7 kcal/mol   activation energy 80.1 ± 0.7 kcal/mol

Start: C=C1C(Cl)=C2CCC12
- C=C=C(Cl)C1=CCC1: ΔE = -13.6 ± 0.6 kcal/mol   activation energy 30.2 ± 0.6 kcal/mol  (ring opening)
- CC1=C(Cl)[C@@]23C[C@@H]2[C@@H]13: ΔE = 22.3 ± 0.6 kcal/mol   activation energy 82.0 ± 0.6 kcal/mol
- CC1=C(Cl)C2=C1CC2: ΔE = 36.2 ± 0.6 kcal/mol   activation energy 92.2 ± 0.7 kcal/mol  ([1,5] hydrogen shift)

Start: CS/N=C(\Cl)N1CCO1
- CSN1OCCN=C1Cl: ΔE = -16.4 ± 0.6 kcal/mol   activation energy 21.3 ± 2.1 kcal/mol  ([1,3] shift of a group)
- C/[S+]=N/C(Cl)=N\CC[O-]: ΔE = 14.3 ± 2.1 kcal/mol   activation energy 21.4 ± 2.1 kcal/mol  (ring opening)
- C/[S+]=N/C(Cl)=N/CC[O-]: ΔE = 13.8 ± 2.1 kcal/mol   activation energy 21.7 ± 2.1 kcal/mol  (ring opening)
- CS/N=C1/OCCN1Cl: ΔE = -29.4 ± 0.6 kcal/mol   activation energy 50.1 ± 0.6 kcal/mol
- CSN1CCON=C1Cl: ΔE = -18.9 ± 0.6 kcal/mol   activation energy 69.7 ± 0.6 kcal/mol  ([1,3] shift of a group)

Start: NC1=C=NSN1
- N=c1cns[nH]1: ΔE = -35.4 ± 0.4 kcal/mol   activation energy 31.2 ± 0.5 kcal/mol  ([1,3] hydrogen shift)